Calculated reactions, lowest barriers found (gas phase, electronic energies; reactants and products apart; closed-shell steps only; from a machine-learned potential, ±0.5 kcal/mol)

Reactions of CC(C)(C)C(=C=CN)CO
1. C=O.CC(C)(C)C#CCN; ΔE 22 kcal/mol   barrier 46 kcal/mol
2. C=C(C)C.NCC#CCO; ΔE 28 kcal/mol   barrier 66 kcal/mol
3. C=C(C#CN)C(C)(C)C.O; ΔE 11 kcal/mol   barrier 73 kcal/mol
4. CC(C)(C)C1=C(CN)OC1; ΔE 0 kcal/mol   barrier 77 kcal/mol
5. CC(C)(C)C1=CC(N)OC1; ΔE -27 kcal/mol   barrier 79 kcal/mol
Reactions of CC(O)OC(F)=S
1. CC=O.O=C(F)S; ΔE 7 kcal/mol   barrier 15 kcal/mol
2. CC=O.F.O=C=S; ΔE -3 kcal/mol   barrier 29 kcal/mol
3. C=CO.O=C(F)S; ΔE 16 kcal/mol   barrier 33 kcal/mol
4. CC=O.OC(F)=S; ΔE 15 kcal/mol   barrier 43 kcal/mol
5. C[C@H]1O[C@](F)(S)O1; ΔE 16 kcal/mol   barrier 58 kcal/mol
Reactions of CC#CC(=N)CO
1. C=O.CC=C=C=N; ΔE 34 kcal/mol   barrier 56 kcal/mol
2. CC#C/C(N)=C\O; ΔE 3 kcal/mol   barrier 68 kcal/mol
3. C=C=C=C(N)CO; ΔE 14 kcal/mol   barrier 79 kcal/mol
4. CC1=CC(=N)CO1; ΔE -29 kcal/mol   barrier 81 kcal/mol
5. C/C=C1N=C/1CO; ΔE 24 kcal/mol   barrier 92 kcal/mol
6. C#CC.N#CCO; ΔE 16 kcal/mol   barrier 93 kcal/mol
7. C=O.CC#CC=N; ΔE 26 kcal/mol   barrier 104 kcal/mol
Reactions of B.CS(=O)CF
1. BF.CS(C)=O; ΔE -60 kcal/mol   barrier 39 kcal/mol
Reactions of CC(=O)OC(=O)CC(=O)O.CCO
1. CCOC(O)(O)CC(=O)OC(C)=O; ΔE -3 kcal/mol   barrier 38 kcal/mol
Reactions of BrC1=CC2N=CN12
1. Brc1ccncn1; ΔE -74 kcal/mol   barrier 24 kcal/mol
2. BrC1=CC=N1.C#N; ΔE 26 kcal/mol   barrier 37 kcal/mol
Reactions of C#[N+][O-].CC(=O)CCF
1. CC1(CCF)OC=NO1; ΔE -35 kcal/mol   barrier 16 kcal/mol
2. CC(=O)CC(F)/C=N\O; ΔE -34 kcal/mol   barrier 52 kcal/mol
3. CC(=O)CCF.[C-]#[N+]O; ΔE 15 kcal/mol   barrier 66 kcal/mol
Reactions of CC(=O)OC(=O)CC#N.Nc1ccccc1
1. C[C@@](O)(OC(=O)CC#N)[C@H]1C=CC=CC1=N; ΔE 16 kcal/mol   barrier 43 kcal/mol
2. C[C@@](O)(OC(=O)CC#N)[C@@H]1C=CC=CC1=N; ΔE 17 kcal/mol   barrier 44 kcal/mol